Addition: 25 computed examples (gas phase, electronic energies; relative to separate molecules; closed-shell steps only; from a machine-learned potential)

(reaction energy; kJ/mol)
C=CCP(C)O.O=CCC(=S)Cl | CP(O)/C=C/CSC(Cl)CC=O | -94 ± 4
B[C@H](C)[C@@H](N)O.C#CC(Br)=C=O | B[C@H](C)[C@@H](N)OC(=O)C(Br)=C=C | -191 ± 4
C=NCC(=N)F.NCC(F)C=O | N=C(F)/C=N/C[C@H](O)[C@H](F)CN | -88 ± 4
C=CSC(=N)O.COC1C=NC1 | CO[C@H]1C=N[C@@H]1CCSC(=N)O | -115 ± 4
BrCC#CCBr.CO/N=C(/C)Br | CONC(C)(Br)C(=C=CBr)CBr | -51 ± 4
C=COCCl.ON=C=S | CC(OCCl)ON=C=S | -107 ± 3
C=CC(=O)S.CC#CC(N)O | C=CC(O)(S)C(C)=C=C(N)O | -37 ± 3
C#CCC(C)S.Cn1oc(N)nc1=S | C#CC[C@H](C)S[C@@]1(S)N=C(N)ON1C | +11 ± 4
C#CC(C)N=O.O=C1C(F)=C1F | CC(=C=CC1(O)C(F)=C1F)N=O | -52 ± 4
C=CO/N=C\Cl.CC1(Cl)C=C1N | C[C@H](O/N=C\Cl)[C@H]1C(=N)[C@]1(C)Cl | -134 ± 4
BCC(C)=O.F[C@H]1O[C@H]2P[C@@H]12 | BC[C@H](C)OP1[C@H]2[C@@H](F)O[C@H]21 | -73 ± 3
COC(Cl)C#N.N=C(N)CF | COC(Cl)=C=NC(N)(N)CF | +76 ± 3
CC(C)=CPO.CC(S)SN | CC(C)[C@H](NS[C@@H](C)S)PO | -65 ± 3
CC(=S)/N=C/Br.CC[Si](C)(N)S | CC[Si@](C)(S)[NH2+][C@@H](Br)/N=C(/C)[S-] | -25 ± 4
CC(C)=CPO.CC(S)SN | CC(C)[C@H](NS[C@H](C)S)PO | -60 ± 3
C/C(N)=C(\S)Br.CC1C=CC1=N | CC(=N)[C@](S)(Br)[C@@H]1CC(=N)[C@@H]1C | -101 ± 4
C=C1NC(=O)S1.O/C=C\CS | C[C@]1([C@H](C=O)CS)NC(=O)S1 | -136 ± 3
BC1C=C1O.NC(=S)Cl | B[C@H]1C=C1O[C@](N)(S)Cl | +5 ± 3
C/C=C\N=S.O=c1ncc(=S)oo1 | CC=C=NSSC1C=NC(=O)OO1 | -97 ± 9
N/C=C\c1nosso1.S=C1CC(Br)=N1 | N=C[C@H](c1nosso1)[C@@]1(Br)CC(=S)N1 | -122 ± 4
C=C/N=C\Cl.N=C=C1NN1 | C=C[N-]C(Cl)C(=N)C1=[NH+]N1 | +34 ± 9
Cc1nc(=N)n(O)[nH]1.OC#COC=S | Cc1nc(=N)n(OC(S)OC#CO)[nH]1 | -51 ± 4
C=C1NC(=O)S1.O/C=C\CS | O=C1N=C(CC(O)CCS)S1 | -66 ± 3
CCC1(N)CN1.NNC=C1CC1 | CCC1(NC2(CNN)CC2)CN1 | -98 ± 4
C=C1BNC1.N=NC1=CCO1 | C=C1CNB1N/N=C1/CCO1 | -308 ± 3